Calculated reaction path (gas phase, electronic energies; machine-learned potential, ±0.6 kcal/mol)

C=CC(=O)COC(C)=O.[Cl-] → C=CC(=O)CCl.CC(=O)[O-] (substitution at carbon)

Reactant (Å):
C 2.10 1.91 -1.51
C 1.07 1.12 -1.18
C 1.16 -0.35 -1.40
O 1.99 -0.87 -2.12
C 0.10 -1.18 -0.72
O 0.01 -0.74 0.63
C -1.09 -1.17 1.28
C -1.32 -0.36 2.52
O -1.76 -2.09 0.89
H 3.00 1.49 -1.93
H 2.05 2.98 -1.36
H 0.14 1.49 -0.75
H -0.86 -1.01 -1.21
H 0.37 -2.24 -0.78
H -1.99 -0.90 3.18
H -1.79 0.56 2.16
H -0.39 -0.12 3.00
Cl -2.27 1.54 -0.25

Transition state (Å), 64.6 kcal/mol above it:
C 2.25 1.83 -1.56
C 1.15 1.21 -1.12
C 0.90 -0.20 -1.51
O 1.72 -0.89 -2.10
C -0.42 -0.84 -1.26
O -0.37 -0.19 0.73
C -0.89 -1.06 1.51
C -1.17 -0.53 2.91
O -1.17 -2.23 1.23
H 2.95 1.31 -2.19
H 2.45 2.86 -1.29
H 0.40 1.67 -0.50
H -1.05 -0.86 -2.13
H -0.40 -1.77 -0.72
H -1.68 -1.29 3.51
H -1.79 0.37 2.83
H -0.23 -0.25 3.39
Cl -2.13 0.92 -1.24

Product (Å), at +13.3 kcal/mol:
C 2.26 1.23 -1.77
C 1.16 0.60 -1.33
C 0.60 -0.54 -2.10
O 1.21 -1.11 -2.99
C -0.78 -0.99 -1.69
O -0.18 0.99 1.50
C -0.66 -0.07 1.96
C -1.06 -0.03 3.44
O -0.85 -1.16 1.35
H 2.74 0.92 -2.69
H 2.69 2.05 -1.22
H 0.66 0.87 -0.40
H -1.04 -1.90 -2.21
H -0.86 -1.07 -0.60
H -1.48 -0.98 3.77
H -1.79 0.77 3.60
H -0.19 0.21 4.05
Cl -1.94 0.28 -2.22

Changing bonds at start, saddle and product (Å; atoms numbered as listed): C5-O6 1.42, 2.09, 3.80; C5-Cl18 3.64, 2.45, 1.80


C/C(S)=C1\NN=C1Cl → CC(=S)C(=N)C(=N)Cl

Reactant (Å):
C 0.88 1.09 1.32
C -0.10 0.71 0.25
S -1.08 2.04 -0.35
C -0.19 -0.54 -0.20
N 0.52 -1.75 0.17
N -0.24 -2.46 -0.89
C -0.91 -1.37 -1.14
Cl -2.26 -1.18 -2.15
H 0.37 1.64 2.11
H 1.32 0.20 1.75
H 1.66 1.73 0.92
H -1.74 1.35 -1.29
H 1.50 -1.74 -0.12

Transition state (Å), 30.8 kcal/mol above it:
C 0.78 1.13 1.40
C -0.11 0.68 0.27
S -1.27 1.88 -0.20
C 0.06 -0.56 -0.28
N 1.03 -1.43 0.20
N -0.57 -2.63 -0.88
C -0.79 -1.40 -1.11
Cl -1.99 -0.93 -2.27
H 0.22 1.74 2.10
H 1.20 0.26 1.91
H 1.61 1.72 1.01
H -1.83 1.23 -1.21
H 1.39 -1.98 -0.57

Product (Å), at -32.5 kcal/mol:
C 0.75 1.33 1.34
C -0.29 0.38 0.83
S -1.75 0.26 1.54
C 0.17 -0.48 -0.31
N 1.42 -0.74 -0.34
N -2.05 -1.09 -1.31
C -0.80 -1.00 -1.35
Cl 0.01 -1.56 -2.81
H 0.35 1.91 2.17
H 1.64 0.78 1.64
H 1.05 2.00 0.53
H -2.39 -0.75 -0.41
H 1.64 -1.33 -1.14

Bond lengths, start to saddle to product (Å; atoms in order): S3-H12 1.34, 1.34, 2.28; N5-N6 1.49, 2.27, 3.62; N6-H12 4.11, 4.07, 1.02


CC(=O)/C=C/OC(C)=O.[OH-] → CC(=O)/C=[C-]/OC(C)=O.O (hydrogen transfer between molecules)

Reactant (Å):
C -0.07 -0.17 -0.10
C -0.15 0.02 1.22
C 0.22 -1.06 2.16
O -0.07 -0.94 3.35
C 0.97 -2.25 1.65
O -0.48 0.78 -1.05
C -0.51 2.10 -0.84
C -1.00 2.80 -2.08
O -0.17 2.68 0.17
H 0.23 -1.11 -0.64
H -0.52 0.93 1.67
H 0.59 -2.63 0.69
H 0.96 -3.02 2.42
H 2.00 -1.95 1.45
H -0.25 2.71 -2.86
H -1.19 3.84 -1.86
H -1.91 2.31 -2.44
O 0.61 -2.60 -1.33
H 0.23 -2.82 -2.18

Transition state (Å), 2.1 kcal/mol above it:
C -0.06 -0.25 -0.09
C -0.22 -0.02 1.23
C 0.16 -1.05 2.20
O -0.09 -0.90 3.39
C 0.90 -2.27 1.72
O -0.52 0.72 -1.02
C -0.46 2.05 -0.85
C -0.96 2.74 -2.09
O -0.03 2.63 0.12
H 0.33 -1.32 -0.76
H -0.64 0.88 1.65
H 0.47 -2.69 0.81
H 0.92 -3.00 2.53
H 1.92 -1.99 1.46
H -0.17 2.71 -2.84
H -1.20 3.77 -1.86
H -1.83 2.22 -2.49
O 0.66 -2.37 -1.43
H 0.28 -2.25 -2.30

Product (Å), at -8.9 kcal/mol:
C -0.20 -0.07 0.18
C -0.99 -0.18 1.27
C -0.71 -1.16 2.31
O -1.41 -1.27 3.32
C 0.49 -2.07 2.14
O -0.78 0.97 -0.65
C -0.09 1.42 -1.70
C -0.94 2.40 -2.48
O 1.04 1.14 -2.02
H 1.41 -0.99 -0.42
H -1.87 0.44 1.44
H 0.39 -2.66 1.23
H 0.56 -2.72 3.01
H 1.40 -1.49 2.01
H -0.42 2.69 -3.38
H -1.14 3.27 -1.86
H -1.90 1.94 -2.72
O 2.25 -1.36 -0.81
H 2.41 -0.68 -1.47

Changing bonds at start, saddle and product (Å; atoms numbered as listed): C1-H10 1.13, 1.32, 1.94; H10-O18 1.69, 1.29, 0.99